[1,3] hydrogen shift, calculated barrier (electronic energies, gas phase; closed-shell steps only)

(barrier; kcal/mol)
C=C1CCC/C(=C/P)C1Cl>>C=C1CCC[C@@H](C=P)[C@@H]1Cl  62.9 ± 0.7
CC(O)C(=O)CS>>C/C(O)=C(\O)CS  76.2 ± 0.5
CC(O)C(=O)CS>>CC(O)/C(O)=C/S  73.0 ± 0.5
CO/C(CS)=C(/O)C=O>>COC(C[S-])C(=[OH+])C=O  51.5 ± 2.1
CC1C(=O)CC2=C1OCO2>>CC1C(O)=CC2=C1OCO2  77.7 ± 0.5
COC1=CCC(N)=N1>>COC1=CCC(=N)N1  56.0 ± 0.6
CC=C=C(F)C(C)=O>>C=C(O)C(F)=C=CC  69.1 ± 0.6
CC#CC(=N)NO>>CC#C/C(N)=N\O  47.4 ± 0.5
CNC=N>>C/N=C/N  47.7 ± 0.3
C=C(S)C(Cl)(CC)CC>>CCC(Cl)(CC)C(C)=S  54.9 ± 0.7
C[N+](C)([O-])CCC(F)F>>C[N+](C)(O)[CH-]CC(F)F  44.8 ± 0.6
CBSC=C=C(O)PC>>CBS/C=C/C(=O)PC  45.2 ± 0.6
O=C1C=CN=NC(Cl)(Cl)O1>>OC1=C=CN=NC(Cl)(Cl)O1  70.8 ± 0.7
CC[N+](C)(C)[O-]>>C[CH-][N+](C)(C)O  45.1 ± 0.4
NCC(O)C(O)=S>>NCC(O)C(=O)S  29.7 ± 0.5
C/C(N)=C\C(=O)Cl>>CC(=N)CC(=O)Cl  57.5 ± 0.5
O=C1COPO1>>OC1=COPO1  80.9 ± 0.4
C=C(O)C(CO)(CF)N=O>>CC(=O)C(CO)(CF)N=O  60.5 ± 0.7
C/N=C(\O)C(N)(S)CO>>C/N=C(\O)C([NH3+])([S-])CO  31.7 ± 0.6
C=C1CCC(=N)C1C>>C=C1CC=C(N)C1C  74.4 ± 0.6
O=C(S)C1=C(F)[C@@H]2O[C@H]12>>OC(=S)C1=C(F)[C@@H]2O[C@H]12  30.7 ± 0.6
O=C(C(=S)CCl)N1CCCO1>>O=C(/C(S)=C\Cl)N1CCCO1  58.1 ± 0.8
CN1C(=N)CCC1Br>>CN1C(N)=CCC1Br  79.8 ± 0.6
C[N+](C)([O-])CCCCO>>C[N+](C)(O)[CH-]CCCO  50.7 ± 0.6
CS(=O)CC[N+](C)(C)[O-]>>CS(=O)C[CH-][N+](C)(C)O  44.9 ± 0.6